Isomers, calculated energies in kJ/mol (gas phase, electronic energies; best shapes found; machine-learned potential, ±2 kJ/mol)

N[C@H]1CO[C@@H](PO)O1 < CO[C@H]1O[C@@H](N)OP1 < COC(OC=N)PO < COC(O)POC=N
0, 4, 30, 38

C=C(Br)CNC(N)=O < CC1(Br)COC(=N)N1 < C=C(Br)COC(=N)N < C=C(Br)C[NH2+]C(=N)[O-]
0, 2, 82, 129

CC1(Cl)PSC1=O < C=C(SP)C(=O)Cl < C=C(Cl)C(=O)SP < C=C(Cl)C(=S)OP < PSC1=C(Cl)CO1
0, 58, 62, 104, 207

O=C(F)C#CS < O=C1C(F)=C1S < OC1=C(F)C1=S < O=C=C(F)[C]S
0, 94, 124, 151